Computed reactions, easiest found (electronic energies, gas phase)

# C[C@H]1C[C@@H](C)O[C@H]1N
* C[C@@H](O)C[C@H](C)C=N, activation energy 221 ± 2 kJ/mol, ΔE 39 ± 2 kJ/mol
* C=CC[C@H](C)[C@H](N)O, activation energy 306 ± 2 kJ/mol, ΔE 63 ± 2 kJ/mol
* C/C=C/[C@H](C)[C@H](N)O, activation energy 362 ± 2 kJ/mol, ΔE 46 ± 2 kJ/mol
* CCCC(C)C(N)=O, activation energy 373 ± 9 kJ/mol, ΔE -69 ± 2 kJ/mol
* C/C=C\[C@H](C)[C@H](N)O, activation energy 382 ± 2 kJ/mol, ΔE 45 ± 2 kJ/mol
* CCCC(C)OC=N, activation energy 408 ± 2 kJ/mol, ΔE 25 ± 2 kJ/mol